Calculated reactions, lowest barriers found (gas phase, no zero-point energy; relative to separate molecules; products apart, ions in contact)

reaction, barrier, reaction energy (kcal/mol)
CSC(=S)CN.O=C1N=CC=N1>>CSC(=S)CNC1(O)N=CC=N1  26.7 ± 0.9  -13.3 ± 0.8
CSC(=S)CN.O=C1N=CC=N1>>CS/C([S-])=C\N.[OH+]=C1N=CC=N1  32.2 ± 2.2  4.5 ± 2.2
CSC(=S)CN.O=C1N=CC=N1>>C=[S+]C(=S)CN.Oc1ncc[n-]1  46.4 ± 2.2  34.9 ± 2.2
COC1(C(=O)O)CN1C>>C=[N+](C)/C(OC)=C(\[O-])O  36.5 ± 0.6  13.8 ± 0.6
COC1(C(=O)O)CN1C>>C=[N+](C)/C(OC)=C(/[O-])O  38.5 ± 0.8  17.2 ± 0.6
COC1(C(=O)O)CN1C>>C=NCC(OC)=C(O)O  45.4 ± 0.7  12.7 ± 0.6
COC1(C(=O)O)CN1C>>COC1CN1C.O=C=O  76.9 ± 0.6  -5.3 ± 0.6
COC1(C(=O)O)CN1C>>C/N=C\C(OC)=C(O)O  90.1 ± 0.6  9.7 ± 0.6